Lowest calculated barriers found (electronic energies, gas phase; products apart; machine-learned potential, ±1.5 kJ/mol)

# [N-]=[N+]=CCO
→ C=CO.N#N: reaction energy -213 kJ/mol; Ea = 125 kJ/mol  (loss of nitrogen)
→ N=N/C=C/O: reaction energy -5 kJ/mol; Ea = 203 kJ/mol  ([1,4] hydrogen shift)
→ C1=NNOC1: reaction energy 79 kJ/mol; Ea = 209 kJ/mol
→ N=NC1CO1: reaction energy 69 kJ/mol; Ea = 228 kJ/mol
→ C1CO1.N#N: reaction energy -141 kJ/mol; Ea = 229 kJ/mol  (loss of nitrogen)
→ C=C/N=N\O: reaction energy 76 kJ/mol; Ea = 244 kJ/mol  ([1,4] shift of a group)